Calculated relative energies of isomers, eV (electronic energies, gas phase; best shapes found; machine-learned potential)

N=C(F)C#[N+][O-]  0.00
N#CC(F)N=O  0.17 ± 0.02
O=NC1N=C1F  1.58 ± 0.02
O=NC1=NC1F  1.73 ± 0.02
FC1C2=NON21  4.15 ± 0.02

CCC[C@](C)(NC)[C@H](C)O  0.00
CCCC(NC)C(C)(C)O  0.04 ± 0.03
CCCC(C)([NH2+]C)[C-](C)O  3.09 ± 0.03

C#CS(C)=O  0.00
C#C[S+]([CH2-])O  1.30 ± 0.02
CS12#CC1O2  1.69 ± 0.02
[C-]#C[S+](C)O  1.89 ± 0.02

COC1=C(F)OC=NC1  0.00
CO[C@]12CN=C[C@@]1(F)O2  0.38 ± 0.03
COC1=CN[C@H]2O[C@@]12F  0.55 ± 0.03

CC/C=C(/C)C(=O)F  0.00
CC1=CCCOC1F  0.43 ± 0.02
CC1=COCCC1F  0.55 ± 0.02
C/C(C=O)=C/CCF  0.83 ± 0.02
C/C(=C/F)CCC=O  0.90 ± 0.02
C=C/C=C(/C)C(O)F  0.90 ± 0.02
C/C(=C\F)CCC=O  0.94 ± 0.02

C[C@H]1CN[C@@](C)(Cl)C1  0.00
CC(=N)CC(C)CCl  0.38 ± 0.02
C/C(Cl)=N/CC(C)C  0.43 ± 0.02